Computed reactions, easiest found (gas phase, no zero-point energy; reactants and products apart; closed-shell steps only; from a machine-learned potential)

F.[N-]=[N+]=NC(=O)CO

| product | barrier (kJ/mol) | reaction energy (kJ/mol) | kind |
|---|---|---|---|
| [N-]=[N+]=NC(O)(F)CO | 132 ± 2 | -8 ± 2 | addition |

C/C(P)=C/NN.SC1=CON1Cl

| product | barrier (kJ/mol) | reaction energy (kJ/mol) | kind |
|---|---|---|---|
| C[C@@H](P)[C@H](NN)[C@@H]1ON(Cl)C1=S | 28 ± 4 | -129 ± 4 | addition |

NCCC1=NC(=O)CCO1

| product | barrier (kJ/mol) | reaction energy (kJ/mol) | kind |
|---|---|---|---|
| C=C1NC(=O)CCO1.C=N | 183 ± 3 | +106 ± 3 |  |
| C=C.NCCC(=O)N=C=O | 198 ± 3 | +66 ± 3 | retro-[4+2] cycloaddition |
| NCCC1=NC(O)=CCO1 | 282 ± 3 | +53 ± 3 | [1,3] hydrogen shift |
| O=C(CCO)/N=C1/CCN1 | 286 ± 3 | +57 ± 3 |  |
| C=CC(=O)NC(=O)CCN | 344 ± 3 | -5 ± 3 |  |

CC(C)C1(S)NN1

| product | barrier (kJ/mol) | reaction energy (kJ/mol) | kind |
|---|---|---|---|
| CC(C)C(=S)NN | 132 ± 2 | -105 ± 2 |  |
| CC(C)/C(S)=[NH+]/[NH-] | 208 ± 2 | +20 ± 2 | ring opening |
| CC(C)C(=N)NS | 224 ± 9 | -122 ± 2 |  |
| CC(C)C1=NN1.S | 267 ± 2 | +119 ± 2 | loss of hydrogen sulfide |

C=C(/C=C/O)N=C=O

| product | barrier (kJ/mol) | reaction energy (kJ/mol) | kind |
|---|---|---|---|
| O=C=NC1=CC(O)C1 | 163 ± 2 | +49 ± 2 | ring closure (ring of 4) |
| O=C1N=C2C[C@@H]2[C@H]1O | 231 ± 2 | +198 ± 2 |  |
| C=C(CC=O)N=C=O | 259 ± 2 | -16 ± 2 | [1,3] hydrogen shift |
| C/C(=C\C=O)N=C=O | 327 ± 3 | -37 ± 2 | [1,5] hydrogen shift |

CNO[C@@]1([C@@H](C)Br)N=NC[SiH2]1

| product | barrier (kJ/mol) | reaction energy (kJ/mol) | kind |
|---|---|---|---|
| C[N-]O[C@@]1([C@@H](C)Br)N=[NH+]C[SiH2]1 | 185 ± 3 | +125 ± 3 | [1,5] hydrogen shift |

C/C(CF)=C(\N)C(C)N

| product | barrier (kJ/mol) | reaction energy (kJ/mol) | kind |
|---|---|---|---|
| C=C(C)/C(N)=C(/C)N.F | 190 ± 3 | +45 ± 3 | loss of hydrogen fluoride |
| C=C/C(N)=C(/C)CF.N | 302 ± 3 | +65 ± 3 | loss of ammonia |
| C/C(CF)=C(\[NH3+])[C-](C)N | 332 ± 3 | +234 ± 3 | [1,3] hydrogen shift |

COCC(=O)CBr

| product | barrier (kJ/mol) | reaction energy (kJ/mol) | kind |
|---|---|---|---|
| COCC1(Br)CO1 | 274 ± 2 | +100 ± 2 |  |
| COC/C(O)=C\Br | 285 ± 2 | +38 ± 2 | [1,3] hydrogen shift |
| CO/C=C(/O)CBr | 295 ± 2 | +33 ± 2 | [1,3] hydrogen shift |
| CO[C@@H]1O[C@@H]1CBr | 295 ± 2 | +70 ± 2 |  |
| COCCC(=O)Br | 308 ± 9 | -38 ± 2 |  |
| C.O=CC(=O)CBr | 382 ± 9 | +14 ± 2 | loss of methane |